Calculated relative energies of isomers, kcal/mol (electronic energies, gas phase; best shapes found; ±0.5 kcal/mol)

CCCNN=S=S  0.0
CC/C=N/NSS  7.3
CCC/N=N/SS  10.1
CCCN(S)N=S  21.5
CCC/N=[NH+]/S[S-]  27.0

---

C/N=C\CS(C)=O  0.0
C[N-]/C=C/[S+](C)O  16.9
[CH2-][S+](O)C/C=N\C  28.2

---

C/N=C(\CN)CF  0.0
CN/C(=C/N)CF  0.1
CN/C(=C/F)CN  0.8
CN1[C@@H](CN)[C@H]1F  10.9
CNC1(CF)CN1  11.8

---

C=C(C)C1COCCO1  0.0
C=C(C)C(=C)OCCO  3.4
C=C(C)/C=C/OCCO  4.3
C=COCC(O)C(=C)C  7.7
C=COC(CO)C(=C)C  9.3

---

C/N=C(/C)S(C)=O  0.0
[CH2-][S+](O)/C(C)=N\C  28.5
[CH2-]/N=C(/C)[S+](C)O  28.9

---

C=C[C@H]1O[C@](F)(Cl)CN1C  0.0
C=NCC(F)(Cl)O/C=C/C  11.2
C/C=C\OC(F)(Cl)/C=N/C  12.5